Computed reactant, transition state and product (gas phase, no zero-point energy; machine-learned potential, ±2 kJ/mol)

C=C(C=O)OC=O → CC(=O)C=O.[C-]#[O+] (loss of carbon monoxide)

Start (Å)
C -0.9 -0.7 0.7
C 0.2 -0.2 0.3
C 1.3 -1.2 -0.1
O 2.4 -0.9 -0.6
O 0.6 1.1 0.2
C -0.3 1.9 -0.5
O -0.1 3.1 -0.6
H -1.7 0.0 1.0
H -1.1 -1.7 0.8
H 1.1 -2.3 0.1
H -1.1 1.3 -1.1

Saddle point (Å), 188 kJ/mol above the start
C -0.9 -0.4 0.5
C 0.4 -0.1 0.4
C 1.4 -1.2 -0.1
O 2.5 -0.9 -0.4
O 0.8 1.1 0.4
C -0.5 1.8 -0.7
O -0.6 2.9 -0.9
H -1.5 0.2 1.2
H -1.2 -1.5 0.4
H 1.0 -2.2 -0.1
H -1.0 0.6 -0.5

Product (Å), -12 kJ/mol from the start
C -1.0 -0.6 0.9
C 0.4 -0.0 0.7
C 1.2 -0.7 -0.4
O 2.4 -0.4 -0.6
O 0.9 0.9 1.4
C -0.2 1.9 -1.8
O -0.0 2.9 -2.2
H -1.5 0.0 1.7
H -1.0 -1.6 1.2
H 0.7 -1.5 -0.9
H -1.5 -0.5 0.0

Bond lengths, start to saddle to product (Å; atoms in order): O5–C6 1.36, 1.88, 3.51; C6–H11 1.10, 1.37, 3.24; C1–H11 2.66, 1.47, 1.09


C[C@@]1(N)CC[Si@]1(C)O → CCC(C)(N)[Si](C)=O

Start (Å)
C -1.6 0.7 -1.2
C -0.8 0.3 0.1
N -1.4 1.1 1.2
C -0.9 -1.2 0.5
C 0.5 -1.3 1.2
Si 1.0 0.2 0.1
C 1.9 -0.3 -1.5
O 1.9 1.4 0.8
H -2.7 0.4 -1.1
H -1.6 1.7 -1.4
H -1.2 0.1 -2.1
H -1.1 0.8 2.1
H -1.2 2.1 1.1
H -1.7 -1.4 1.1
H -0.9 -1.8 -0.4
H 0.5 -1.1 2.2
H 1.0 -2.2 1.1
H 2.9 -0.6 -1.3
H 1.9 0.6 -2.2
H 1.4 -1.1 -2.0
H 1.7 1.8 1.6

Saddle point (Å), 236 kJ/mol above the start
C -1.7 0.4 -1.3
C -0.8 0.4 0.0
N -1.5 1.3 1.0
C -0.7 -1.0 0.6
C 0.7 -1.0 1.4
Si 1.0 0.5 -0.0
C 1.8 -0.2 -1.5
O 1.8 1.4 1.0
H -2.7 0.1 -1.0
H -1.8 1.5 -1.7
H -1.2 -0.2 -2.0
H -0.9 1.4 1.8
H -1.5 2.3 0.6
H -1.5 -1.2 1.3
H -0.7 -1.7 -0.2
H 0.5 -0.9 2.5
H 1.3 -1.9 1.2
H 2.9 -0.6 -1.3
H 1.9 0.5 -2.3
H 1.3 -1.1 -1.9
H 1.5 0.2 1.5

Product (Å), 67 kJ/mol from the start
C -1.6 0.5 -1.1
C -0.6 0.4 0.1
N -1.2 1.2 1.2
C -0.6 -1.1 0.5
C 0.3 -1.3 1.7
Si 1.1 1.0 -0.4
C 1.9 0.0 -1.8
O 1.7 2.2 0.2
H -2.6 0.1 -0.8
H -1.7 1.5 -1.4
H -1.2 -0.1 -1.9
H -0.6 1.2 2.0
H -1.3 2.2 0.9
H -1.6 -1.4 0.8
H -0.2 -1.7 -0.3
H -0.0 -0.8 2.6
H 0.4 -2.4 2.0
H 2.9 -0.3 -1.4
H 2.0 0.7 -2.6
H 1.3 -0.8 -2.0
H 1.4 -1.0 1.5

Bond lengths, start to saddle to product (Å; atoms in order): C5–Si6 1.88, 2.10, 3.25; O8–H21 0.96, 1.37, 3.50; C5–H21 3.26, 1.43, 1.09


OC1CC(Cl)=CON1 → C=C(Cl)C=O.N=CO (retro-[4+2] cycloaddition)

Start (Å)
O 1.7 0.7 0.2
C 1.0 -0.5 0.0
C -0.1 -0.4 -1.0
C -1.3 0.3 -0.5
Cl -2.5 0.8 -1.6
C -1.4 0.6 0.8
O -0.5 0.2 1.7
N 0.4 -0.8 1.3
H 2.0 1.0 -0.7
H 1.7 -1.3 -0.2
H -0.3 -1.4 -1.4
H 0.3 0.1 -1.9
H -2.2 1.2 1.2
H 1.1 -0.8 2.0

Saddle point (Å), 99 kJ/mol above the start
O 1.4 1.1 -0.0
C 1.2 -0.3 -0.0
C -0.2 -0.7 -0.9
C -1.2 0.2 -0.5
Cl -1.7 1.5 -1.5
C -1.5 0.2 0.9
O -1.0 -0.6 1.6
N 1.0 -0.8 1.3
H 1.4 1.4 -1.0
H 1.9 -0.9 -0.5
H -0.4 -1.8 -0.6
H 0.1 -0.7 -1.9
H -2.1 1.1 1.3
H 1.1 -0.0 1.9

Product (Å), -91 kJ/mol from the start
O 1.3 1.3 0.4
C 2.0 0.1 0.2
C -1.1 -1.3 -1.0
C -1.3 -0.0 -0.6
Cl -1.6 1.3 -1.8
C -1.4 0.4 0.8
O -1.3 -0.3 1.7
N 1.8 -0.9 1.0
H 1.5 1.9 -0.3
H 2.6 0.1 -0.6
H -1.0 -2.0 -0.2
H -1.0 -1.6 -2.0
H -1.6 1.5 0.9
H 1.2 -0.7 1.7

Bond lengths, start to saddle to product (Å; atoms in order): C2–C3 1.52, 1.64, 3.58; O7–N8 1.44, 2.11, 3.28